Isomers by computed energy, kJ/mol (gas phase, no zero-point energy; best shapes found; ±3 kJ/mol)

isomer,energy
C[C@@H]1CNS[C@@]1(C)CN=N,0
C[C@]12CN(N)[C@@]1(C)CNS2,3
C=NS[C@@]1(C)CN(N)[C@@H]1C,78